Ring closure (ring of 6): 4 computed examples (gas phase, no zero-point energy; machine-learned potential)

barrier, reaction energy in kJ/mol
C=C/C(N)=C(\N=S)N(C)C=S>>CN(C=S)C1=NSCC=C1N  64 ± 9  -108 ± 9
C=N/C(F)=C(/C)C(=C)Cl>>CC1=C(Cl)CCN=C1F  84 ± 3  -124 ± 3
C#CC/C=C(\N)[O-]>>[O-]C1=CC[C-]=C[NH2+]1  139 ± 2  120 ± 2
COC(=O)N=C=C=S>>COC1=NC#CSO1  212 ± 9  201 ± 9